Computed reactions, easiest found (electronic energies, gas phase; products apart; machine-learned potential, ±1.9 kJ/mol)

Reactant: C=C(C)COC(CO)C(=C)C
Product: C=C(C)C=O.CC(C)=CCO
Reaction energy: 14 kJ/mol
Barrier: 189 kJ/mol

Reactant: C=C(C)COC(CO)C(=C)C
Product: C=C1CC[C@@H](C)CO[C@@H]1CO
Reaction energy: -62 kJ/mol
Barrier: 214 kJ/mol

Reactant: C=C(C)COC(CO)C(=C)C
Product: C=C(C)CO[C@@H]1COC[C@H]1C
Reaction energy: -20 kJ/mol
Barrier: 339 kJ/mol